Calculated reactions, lowest barriers found (gas phase, no zero-point energy; reactants and products apart; from a machine-learned potential)

Reactions of BO.C/N=C\Br

| product | barrier (kJ/mol) | reaction energy (kJ/mol) | kind |
|---|---|---|---|
| C=NC.OBBr | 114 ± 2 | -115 ± 2 |  |
| CNC(Br)BO | 156 ± 2 | -129 ± 2 | addition |
| BOC(Br)NC | 162 ± 2 | -48 ± 2 | addition |

---

Reactions of N#CC/N=C\Cl

| product | barrier (kJ/mol) | reaction energy (kJ/mol) | kind |
|---|---|---|---|
| Cl.[C-]#[N+]CC#N | 185 ± 2 | 93 ± 2 | loss of hydrogen chloride |
| C#[N+][CH-]C#N.Cl | 228 ± 2 | 191 ± 2 | loss of hydrogen chloride |
| N#CCN[C]Cl | 321 ± 2 | 128 ± 2 | [1,2] hydrogen shift |
| Cl/C=N\C1C=N1 | 324 ± 9 | 155 ± 2 |  |
| C#N.C=C=NCl | 329 ± 2 | 229 ± 2 | loss of hydrogen cyanide |
| C#N.N#CCCl | 357 ± 9 | 37 ± 2 | loss of hydrogen cyanide |

---

Reactions of C=NCOC(C)=O.c1c[nH]cn1

| product | barrier (kJ/mol) | reaction energy (kJ/mol) | kind |
|---|---|---|---|
| CC(=O)O/C=N\CC1CNC=N1 | 165 ± 4 | -35 ± 4 | addition |